Computed reactions, easiest found (gas phase, electronic energies; products in contact; machine-learned potential, ±2 kJ/mol)

reaction, barrier, reaction energy (kJ/mol)
C#CCC(CN)[N+]#N>>C=C=CN=[N+]=CCN,161,108
C#CCC(CN)[N+]#N>>C#C/C=C\C[NH3+].N#N,308,-203